Isomers by computed energy, kcal/mol (gas phase, electronic energies; best shapes found; machine-learned potential, ±0.8 kcal/mol)

C[C@@]12CO[C@]1(C)CC[C@H](O)C2 < C=C1C[C@@H](O)CC[C@@]1(C)OC < C=C(C)C(C)(CCC=O)OC < C=C(CC=O)C(C)(CC)OC
0.0, 2.8, 14.1, 15.7

CCC(=O)C(=N)C(S)N(C)C < CC[C@@]1(O)S[C@H](N(C)C)C1=N < CCC(=O)C(=N)C([S-])[NH+](C)C < C/C=C(\O)C(=N)C(S)N(C)C < CCC(=O)N[C]C(S)N(C)C
0.0, 2.5, 6.5, 8.2, 30.9